Computed reactant, transition state and product (gas phase, electronic energies; machine-learned potential, ±1.2 kJ/mol)

C=CCC1(C)C[OH+]1 → C=CC[C+](C)CO (ring opening)

Start (Å)
C 1.058 -0.501 -0.964
O 1.559 -0.533 0.454
C 0.467 0.513 -0.101
C 0.993 1.907 -0.123
C -0.857 0.267 0.560
C -1.227 -1.174 0.754
C -2.185 -1.778 0.054
H 1.827 -0.222 -1.670
H 0.512 -1.413 -1.156
H 2.426 -0.096 0.508
H 0.993 2.336 0.876
H 0.317 2.500 -0.740
H 1.988 1.973 -0.562
H -0.869 0.812 1.505
H -1.586 0.756 -0.094
H -0.695 -1.716 1.526
H -2.443 -2.810 0.239
H -2.752 -1.254 -0.704

Saddle point (Å), 35 kJ/mol above the start
C 1.248 -0.552 -0.573
O 2.200 -0.699 0.465
C 0.391 0.564 -0.059
C 0.985 1.880 0.134
C -1.004 0.348 0.283
C -1.458 -1.046 0.604
C -2.362 -1.697 -0.123
H 1.685 -0.267 -1.531
H 0.687 -1.476 -0.684
H 3.071 -0.433 0.161
H 1.320 1.873 1.184
H 0.239 2.671 0.066
H 1.853 2.065 -0.491
H -1.355 1.113 0.980
H -1.436 0.658 -0.700
H -1.039 -1.491 1.497
H -2.690 -2.686 0.158
H -2.809 -1.259 -1.006

Product (Å), -6 kJ/mol from the start
C 1.244 -0.582 0.070
O 2.576 -0.216 0.147
C 0.364 0.559 0.286
C 0.946 1.856 0.560
C -1.087 0.381 0.196
C -1.610 -1.016 0.065
C -2.159 -1.481 -1.054
H 0.936 -1.022 -0.895
H 0.936 -1.339 0.814
H 3.141 -0.976 -0.013
H 1.562 1.745 1.465
H 0.221 2.654 0.667
H 1.700 2.066 -0.207
H -1.528 0.932 1.037
H -1.364 1.000 -0.675
H -1.551 -1.642 0.946
H -2.545 -2.488 -1.107
H -2.257 -0.866 -1.940

Bond lengths, start to saddle to product (Å; atoms in order): O2–C3 1.61, 2.27, 2.35